Calculated start, saddle point and product (gas phase, electronic energies; ±0.8 kcal/mol)

CC(C#N)Cc1ccncc1 → C=C1C=CN=CC1N=C=CC ([3,3] sigmatropic shift)

Start (Å)
C -0.621 -0.078 0.867
C -0.400 1.436 0.707
C -0.886 1.877 -0.605
N -1.311 2.206 -1.629
C 0.143 -0.888 -0.141
C -0.401 -1.225 -1.374
C 0.369 -1.947 -2.279
N 1.620 -2.346 -2.040
C 2.140 -2.011 -0.857
C 1.451 -1.293 0.113
C -1.093 2.224 1.816
H -0.304 -0.351 1.874
H -1.690 -0.285 0.789
H 0.674 1.634 0.736
H -1.407 -0.928 -1.637
H -0.041 -2.222 -3.242
H 3.156 -2.336 -0.674
H 1.929 -1.063 1.056
H -0.716 1.897 2.785
H -0.908 3.290 1.713
H -2.169 2.058 1.787

Saddle point (Å), 71.3 kcal/mol above the start
C -0.337 -0.651 1.275
C -0.409 1.893 0.743
C -0.428 1.462 -0.526
N -0.420 0.832 -1.551
C 0.272 -1.061 0.122
C -0.412 -0.939 -1.145
C 0.273 -1.523 -2.298
N 1.512 -1.879 -2.308
C 2.228 -1.751 -1.122
C 1.673 -1.379 0.054
C -1.649 2.327 1.469
H 0.206 -0.629 2.210
H -1.407 -0.511 1.318
H 0.557 2.175 1.142
H -1.489 -1.051 -1.139
H -0.281 -1.621 -3.225
H 3.274 -2.011 -1.193
H 2.269 -1.349 0.957
H -1.620 1.986 2.503
H -1.740 3.413 1.483
H -2.541 1.919 0.997

Product (Å), 62.8 kcal/mol from the start
C -0.842 -1.345 1.296
C -0.082 2.282 0.335
C -0.421 1.336 -0.508
N -0.796 0.523 -1.346
C -0.053 -1.302 0.211
C -0.610 -0.936 -1.139
C 0.287 -1.378 -2.272
N 1.516 -1.704 -2.160
C 2.081 -1.703 -0.867
C 1.376 -1.532 0.264
C -1.013 2.811 1.391
H -0.429 -1.535 2.277
H -1.909 -1.187 1.219
H 0.911 2.698 0.240
H -1.598 -1.374 -1.278
H -0.144 -1.361 -3.267
H 3.144 -1.891 -0.847
H 1.863 -1.599 1.228
H -0.557 2.747 2.378
H -1.255 3.856 1.203
H -1.941 2.244 1.409

Bond lengths, start to saddle to product (Å; atoms in order): C1-C2 1.54, 2.60, 3.83; N4-C6 3.56, 1.82, 1.49